Calculated relative energies of isomers, kcal/mol (gas phase, no zero-point energy; best shapes found; machine-learned potential, ±0.6 kcal/mol)

isomer,energy
Nc1ccc(CC(S)C(=O)O)cc1,0.0
NC1=CC[C@@]2(C=C1)C[C@H](S)C(=O)O2,24.1
N=C1C=CC(CC(S)C(=O)O)=CC1,25.6
NC1=C[C@@H]2C3=C[C@H]1O[C@@]2(O)[C@@H](S)C3,63.0

isomer,energy
CCC1=NCCC1Br,0.0
CCC1=NCC(Br)C1,0.4
C/C=C1\CC(Br)CN1,8.7
C=C(CC)/N=C\CBr,23.2
C=N/C(=C\CBr)CC,23.3

isomer,energy
O=C=NC(Cl)=C=S,0.0
O=C=NSC#CCl,24.1
N#COC1=C(Cl)S1,63.9

isomer,energy
CC(CN)C(=O)O,0.0
CC(CN)=C(O)O,21.1
CC1CNC1(O)O,26.6
C/C(C[NH3+])=C(\[O-])O,44.2

isomer,energy
CC/N=C/C(=O)NC,0.0
C/C=N/C=C(\O)NC,16.0
CC/N=C/C(O)=N\C,18.1
CCN=C=C([O-])[NH2+]C,66.9

isomer,energy
C=CC1=CCC(C)C1=S,0.0
C=CC1=C(S)C(C)=CC1,1.2
C=CC1=CC[C@@]2(C)S[C@@H]12,3.8
C=CC1=CCC(C)=C1S,4.5
C[C@]12C[C@@H]3C(=C1S)[C@@H]3C2,69.0

isomer,energy
C/C(=C\Cl)C(=N)C=N,0.0
C/C(=C\Cl)C1=NC1N,19.7
C/C(CCl)=C1N=C\1N,21.8
C/C(=C\Cl)C(=N)[C]N,31.3
CC1=C2[N-][C@@H]2[NH2+][C@@H]1Cl,83.9

isomer,energy
CC(C)CCCNC(=O)O,0.0
CC(C)C(CCN)C(=O)O,10.3
CC(C)C(CCO)C(N)=O,13.1

isomer,energy
COC(=O)CC(Br)C(=O)O,0.0
CO[C@@]1(O)C[C@H](Br)C(=O)O1,12.7
CO[C@@]1(O)C[C@@H](Br)C(=O)O1,13.5
COC(=O)CC(Br)=C(O)O,21.3
CO/C(O)=C/C(Br)C(=O)O,22.6
CO/C(O)=C\C(Br)C(=O)O,26.9
COC1(O)CC(Br)=C(O)O1,34.9

isomer,energy
CCC(=C=O)C(N)=O,0.0
CCC(=C=O)NC=O,17.8
CCC(=C=O)/C=[NH+]/[O-],66.7
CCC(=C=O)C1NO1,73.6